Calculated reaction energies (electronic energies, gas phase; products apart; closed-shell steps only)

From CC(=O)Oc1ccco1

| product | reaction energy (kcal/mol) |
|---|---|
| CC(=O)O/C=C\C=C=O | 12.1 ± 0.4 |
| C=C=O.O=C1CC=CO1 | 23.9 ± 0.4 |
| C=C=O.Oc1ccco1 | 34.1 ± 0.4 |
| C=C(O)Oc1ccco1 | 27.0 ± 0.4 |
| Cc1ccco1.O=C=O | -19.4 ± 0.4 |

---

From Nc1ccc(B(O)O)o1

| product | reaction energy (kcal/mol) |
|---|---|
| NC(=O)C=C=CB(O)O | 10.2 ± 0.7 |
| NC=C=CC(=O)B(O)O | 36.7 ± 0.7 |
| N=C1CC=C(B(O)O)O1 | 6.9 ± 0.6 |
| N=C=CCC(=O)B(O)O | 30.4 ± 0.6 |
| N=C1C=CC(B(O)O)O1 | 9.4 ± 0.6 |

---

From OCCc1ccc(-c2ccco2)o1

| product | reaction energy (kcal/mol) |
|---|---|
| C=C1CC=C(c2ccco2)O1.C=O | 36.6 ± 0.5 |
| C1=C2CCOC(c3ccco3)(C1)O2 | 40.6 ± 0.5 |
| C=O.Cc1ccc(-c2ccco2)o1 | 18.9 ± 0.5 |
| O=C(C=C=Cc1ccco1)CCO | 28.6 ± 0.5 |

---

From COP(=O)(OC)c1ccc(SC)o1

| product | reaction energy (kcal/mol) |
|---|---|
| COP1(O)(c2ccc(SC)o2)CO1 | 46.6 ± 0.9 |
| CO[P+]1(OC)OC(SC)=CC=C1[O-] | 39.3 ± 0.9 |
| COP1(O)=C2OC(SC)=CC2CO1 | 54.9 ± 0.9 |
| C=O.CO[PH](=O)c1ccc(SC)o1 | 45.7 ± 0.9 |
| COP1(OC)=C=CC(C(=O)SC)O1 | 53.0 ± 0.9 |